Loss of formaldehyde: 9 computed examples (electronic energies, gas phase; products apart, ions in contact; closed-shell steps only; ±3 kJ/mol)

(barrier, reaction energy; kJ/mol)
O=C(O)C(=O)SCO → C=O.O=C(O)C(O)=S: 111, 109
COC[N+]#CC1CC1 → C=O.C=[N+]=CC1CC1: 129, 40
COC(C=N)(CO)CF → C=O.CO/C(=C\N)CF: 163, 82
CO[C@@]1(C=S)C[C@H](C)C1 → C=O.CC1CC(=CS)C1: 177, 53
C/C=N/C(Cl)CO → C=O.CC/N=C/Cl: 242, 107
COC(C)(O)C(=O)CSC → C=O.CSC/C(O)=C(/C)O: 252, 111
CCCP(Cl)C=O → C=O.CC/C=P/Cl: 275, 115
CNC(C)(C=O)C(C)=N → C/N=C(/C)C(C)=N.C=O: 350, 106
CC(C)/C(CBr)=C(\N)CO → C=O.CC(C)/C(=C\N)CBr: 439, 85